Computed reactions and their energies (gas phase, no zero-point energy; products apart; ±0.3 kcal/mol)

**O=C(O)CC1COC1=O**

| product | reaction energy (kcal/mol) |
|---|---|
| C=CCC(=O)O.O=C=O | -11.9 |
| O=C1CC(CO)C(=O)O1 | -7.6 |
| O=C1C[C@H]2CO[C@@]2(O)O1 | 11.8 |
| C=O.O=C=CCC(=O)O | 37.3 |
| CC1COC1=O.O=C=O | -5.2 |
| O=C=C(CO)CC(=O)O | 18.0 |

---

**O=C1OCC1CCO**

| product | reaction energy (kcal/mol) |
|---|---|
| O=C1OCCC1CO | -17.2 |
| C=CCCO.O=C=O | -12.6 |
| O[C@]12OCC[C@H]1CO2 | 5.9 |
| C=O.O=C=CCCO | 36.8 |
| C=CC1COC1=O.O | 13.8 |
| O=C=C(CO)CCO | 16.1 |
| OCCC1=C(O)OC1 | 32.9 |
| C=O.CC1COC1=O | 19.3 |

---

**C=CCC1COC1=O**

| product | reaction energy (kcal/mol) |
|---|---|
| C=CCC=C.O=C=O | -12.2 |
| C=CCC=C=O.C=O | 37.3 |
| C=CCOC1=CCO1 | 43.6 |
| O=C1C[C@H]2C[C@@H]1CO2 | -10.4 |
| C=C.C=C1COC1=O | 28.7 |
| C=CCC(=C=O)CO | 17.1 |
| C=CCC1CO1.[C-]#[O+] | 28.6 |
| C=CCC1=C(O)OC1 | 32.5 |

---

**O=C1CCO1**

| product | reaction energy (kcal/mol) |
|---|---|
| C=C.O=C=O | -12.0 |
| C=C=O.C=O | 34.1 |
| O=C=CCO | 16.3 |
| CC=O.[C-]#[O+] | 4.5 |
| OC1=CCO1 | 32.9 |